Calculated reactions (electronic energies, gas phase; relative to separate molecules; from a machine-learned potential, ±0.7 kcal/mol)

# C=C1[C]NN1F.O=C(Cl)N1CN1
1. C=C1/C(=N\C(=O)Cl)NN1F.C=N; barrier 3.9 kcal/mol
2. C=C1C(N2CN2C(=O)Cl)NN1F; barrier 62.1 kcal/mol

# CC1OC(=O)P1.C[C@H](N)[C@@H](N)F
1. C[C@@H](O)PC(=O)N[C@@H](C)[C@@H](N)F; barrier 32.9 kcal/mol

# CC1=C(C(=O)F)N1
1. CC1=NC1=C=O.F; barrier 41.7 kcal/mol
2. C=C1N/C1=C(/O)F; barrier 46.1 kcal/mol
3. C=C1NC1=C=O.F; barrier 55.4 kcal/mol

# CNCOC(C)OCOC
1. C=NC.COCOC(C)O; barrier 50.0 kcal/mol
2. CC=O.CNCOCOC; barrier 72.2 kcal/mol
3. C=O.CNCOC(C)OC; barrier 77.8 kcal/mol
4. CNCOC(C)=O.COC; barrier 79.5 kcal/mol
5. CCOCOC.CNC=O; barrier 93.8 kcal/mol